Lowest calculated barriers found (gas phase, electronic energies; relative to separate molecules; ±0.8 kcal/mol)

# C/C=C\C(=O)F.CN(O)C(=O)O

| product | reaction energy (kcal/mol) | barrier (kcal/mol) | kind |
|---|---|---|---|
| CC(/C=C(\O)F)ON(C)C(=O)O | 4.5 | 28.5 | addition |
| CCC(OC(=O)N(C)O)C(=O)F | -12.2 | 41.9 | addition |
| C/C=C\C(O)(F)ON(C)C(=O)O | -2.5 | 42.0 | addition |